Easiest reactions found, calculated (gas phase, no zero-point energy; products apart; ±0.6 kcal/mol)

**CCC/C(N)=C(/N)NC**

| product | reaction energy (kcal/mol) | barrier (kcal/mol) | kind |
|---|---|---|---|
| CCC/C(N)=C(/[NH3+])[N-]C | 39.9 | 52.6 | [1,3] hydrogen shift |
| CCC/C(N)=C(/[NH-])[NH2+]C | 41.7 | 52.7 | [1,3] hydrogen shift |
| CCC=C=C(N)NC.N | 28.8 | 79.0 | loss of ammonia |
| CCC.CNC(N)=C=N | 36.1 | 113.7 |  |